Calculated reactions (electronic energies, gas phase; relative to separate molecules)

{"reactant": "COC(O)SC(C)=O", "reactions_kcal_mol": [{"product": "CC(O)=S.COC=O", "barrier": 13.4, "error": 0.6}, {"product": "CC(=O)S.COC=O", "barrier": 40.7, "error": 0.6}, {"product": "CC(=O)SC=O.CO", "barrier": 44.0, "error": 0.6, "type": "loss of methanol"}, {"product": "CC(=O)O.COC=S", "barrier": 46.8, "error": 0.6, "type": "loss of acetic acid"}, {"product": "CO[C@@H]1O[C@@](C)(O)S1", "barrier": 58.5, "error": 0.6}]}

{"reactant": "Cc1ncoc1C.N=C(F)CF", "reactions_kcal_mol": [{"product": "CC1=N[C@@H]2O[C@@]1(C)N[C@@]2(F)CF", "barrier": 28.4, "error": 0.9, "type": "[4+2] cycloaddition"}, {"product": "CC1=N[C@@H]2N[C@](F)(CF)[C@@]1(C)O2", "barrier": 31.0, "error": 0.9, "type": "[4+2] cycloaddition"}, {"product": "C=C1N=CO[C@@]1(C)[C@](N)(F)CF", "barrier": 41.9, "error": 0.8, "type": "addition"}, {"product": "CC1=C(C)OC(N/C(F)=C/F)N1", "barrier": 43.7, "error": 0.8, "type": "addition"}, {"product": "C[C@@H]1N=CO[C@@]1(C)N/C(F)=C/F", "barrier": 52.1, "error": 0.9, "type": "addition"}, {"product": "CC1=N[C@@H]([C@@H](F)C(=N)F)O[C@@H]1C", "barrier": 62.2, "error": 0.8, "type": "addition"}, {"product": "Cc1ncoc1CC(N)(F)CF", "barrier": 81.7, "error": 0.8, "type": "addition"}]}

{"reactant": "CCN1C(=N)C(=O)COC1O", "reactions_kcal_mol": [{"product": "CCNC(=N)C(=O)COC=O", "barrier": 42.7, "error": 0.8}, {"product": "CC/N=C(\\N)C(=O)COC=O", "barrier": 44.7, "error": 0.8}, {"product": "CCN1C(=N)C(O)=COC1O", "barrier": 74.9, "error": 0.8, "type": "[1,3] hydrogen shift"}, {"product": "CCN1C(=N)C(=O)OC1OC", "barrier": 83.5, "error": 0.8}, {"product": "C=C.N=C1NC(O)OCC1=O", "barrier": 85.2, "error": 0.8, "type": "loss of ethylene"}]}

{"reactant": "CN1O[SiH2]C1CO", "reactions_kcal_mol": [{"product": "C/[N+](=C/CO)[SiH2][O-]", "barrier": 26.2, "error": 0.5}]}

{"reactant": "CON=C=C=O", "reactions_kcal_mol": [{"product": "C=O.N#CC=O", "barrier": 18.4, "error": 0.4, "type": "loss of formaldehyde"}, {"product": "CC(=C=O)N=O", "barrier": 46.3, "error": 0.4, "type": "[1,3] shift of a group"}, {"product": "C=O.[C-]#[N+]C=O", "barrier": 62.0, "error": 0.5, "type": "loss of formaldehyde"}]}

{"reactant": "C[C@@H]1NC[C@](C)(O)S1", "reactions_kcal_mol": [{"product": "C/C=N\\CC(C)(O)S", "barrier": 41.1, "error": 0.6}, {"product": "CC(=O)CNC(C)S", "barrier": 44.4, "error": 0.6}, {"product": "C=C(O)CNC(C)S", "barrier": 63.7, "error": 0.6}, {"product": "CC1=CNC(C)S1.O", "barrier": 67.7, "error": 0.6, "type": "loss of water"}, {"product": "C=C1CNC(C)S1.O", "barrier": 68.9, "error": 0.6, "type": "loss of water"}]}

{"reactant": "C=C(S)C(N)S.SC1N=N1", "reactions_kcal_mol": [{"product": "N[C@@H](S)[C@@H](S)CN1N=C1S", "barrier": 37.2, "error": 0.7, "type": "addition"}, {"product": "C[C@@](S)([C@H](N)S)N1N=C1S", "barrier": 43.0, "error": 0.7, "type": "addition"}, {"product": "N[C@@H](S)[C@H](S)CSC1N=N1", "barrier": 54.2, "error": 0.7, "type": "addition"}]}

{"reactant": "CSC1C=[O+][BH2-]CC1", "reactions_kcal_mol": [{"product": "CSC1CCBOC1", "barrier": 15.2, "error": 0.6, "type": "hydrogen shift"}, {"product": "B1CCC=CO1.CS", "barrier": 33.8, "error": 0.6, "type": "loss of methanethiol"}, {"product": "BO[C@@H]1CC[C@@H]1SC", "barrier": 34.5, "error": 0.6, "type": "[1,3] shift of a group"}]}